Calculated relative energies of isomers, kcal/mol (gas phase, no zero-point energy; best shapes found; machine-learned potential)

O=C1BCC=C1 < C=C/C=C1\BO1 < B/C=C\C=C=O < OC1=C=CCB1
0, 9 ± 1, 14 ± 1, 56 ± 2

CC1(S)CCCC1=O < C=CC(C)(S)C(C)=O < C=CC(C)(S)C(=C)O
0, 20 ± 1, 32 ± 1